Calculated barriers (gas phase, electronic energies; relative to separate molecules; closed-shell steps only)

reactant: CC(N)SC=S.CCPSCC
product: CCSP(CC)[C@H](S)S[C@H](C)N
barrier: 55.7 ± 0.8 kcal/mol

reactant: CC(N)SC=S.CCPSCC
product: CCSP[C@H](C)[C@@H](S)S[C@H](C)N
barrier: 64.9 ± 0.8 kcal/mol

reactant: CC(N)SC=S.CCPSCC
product: CC(N)S.CCSPC(C)C=S
barrier: 79.2 ± 0.8 kcal/mol

---

reactant: COCC(OCl)OON
product: COCC([O-])OCl.[NH2+]=O
barrier: 16.6 ± 2.1 kcal/mol

---

reactant: CC(O)N=C=N
product: CC=O.N#CN
barrier: 31.3 ± 0.4 kcal/mol

reactant: CC(O)N=C=N
product: C=CO.N#CN
barrier: 44.2 ± 0.4 kcal/mol

reactant: CC(O)N=C=N
product: C/C=N/C#N.O
barrier: 46.4 ± 0.4 kcal/mol

reactant: CC(O)N=C=N
product: C/C=N/C(=N)O
barrier: 52.2 ± 0.4 kcal/mol

reactant: CC(O)N=C=N
product: CC=O.N=C=N
barrier: 53.2 ± 0.4 kcal/mol

---

reactant: CC(=N)CPN.CN(C)C1=NC1=O
product: CC(=N)CP(N)C(N=C=O)N(C)C
barrier: 32.2 ± 1.0 kcal/mol

reactant: CC(=N)CPN.CN(C)C1=NC1=O
product: C/C(CPN)=N\C1(O)N=C1N(C)C
barrier: 59.4 ± 0.9 kcal/mol

---

reactant: C=C(/C(NC)=C(/C)O)C(C)[SiH3]
product: CN/C(C(C)=O)=C(/C)C(C)[SiH3]
barrier: 22.9 ± 0.8 kcal/mol

---

reactant: C=C[C@](C)(CF)[C@](C)(S)OC
product: C=CC(C)(CF)C(C)=S.CO
barrier: 37.0 ± 0.8 kcal/mol

reactant: C=C[C@](C)(CF)[C@](C)(S)OC
product: C/C=C(/C)CF.COC(C)=S
barrier: 40.8 ± 0.8 kcal/mol

reactant: C=C[C@](C)(CF)[C@](C)(S)OC
product: CO[C@@]1(C)S[C@H](C)[C@]1(C)CF
barrier: 53.5 ± 2.2 kcal/mol

reactant: C=C[C@](C)(CF)[C@](C)(S)OC
product: C/C=C(\C)CF.C=C(S)OC
barrier: 59.8 ± 0.8 kcal/mol

reactant: C=C[C@](C)(CF)[C@](C)(S)OC
product: C=CC(C)CF.COC(C)=S
barrier: 72.8 ± 0.8 kcal/mol

reactant: C=C[C@](C)(CF)[C@](C)(S)OC
product: C.C=CC(C)(CF)C(=S)OC
barrier: 85.7 ± 2.1 kcal/mol

reactant: C=C[C@](C)(CF)[C@](C)(S)OC
product: CO[C@]1(S)CCC[C@]1(C)CF
barrier: 103.1 ± 0.8 kcal/mol

---

reactant: C=CC(=N)/C=C\C
product: C=C/C=C(\N)C=C
barrier: 30.4 ± 2.1 kcal/mol

---

reactant: C1=C2OC2SN1.O=C1NSC1Br
product: BrC1=C(O[C@H]2NS[C@@H]3O[C@@H]32)NS1
barrier: 10.2 ± 0.9 kcal/mol

---

reactant: N[C@](O)(Cl)[C@]1(Cl)N=CN1O
product: NC(O)(Cl)/C(Cl)=N\C=N\O
barrier: 11.6 ± 0.7 kcal/mol

reactant: N[C@](O)(Cl)[C@]1(Cl)N=CN1O
product: Cl.N=C(O)C1(Cl)N=CN1O
barrier: 27.1 ± 0.7 kcal/mol

reactant: N[C@](O)(Cl)[C@]1(Cl)N=CN1O
product: NC1(O)N=CN(O)C1(Cl)Cl
barrier: 34.5 ± 0.7 kcal/mol

reactant: N[C@](O)(Cl)[C@]1(Cl)N=CN1O
product: N.O=C(Cl)C1(Cl)N=CN1O
barrier: 36.8 ± 0.7 kcal/mol

reactant: N[C@](O)(Cl)[C@]1(Cl)N=CN1O
product: N[C@](O)(Cl)C1=N[C@@H](Cl)N1O
barrier: 54.4 ± 0.7 kcal/mol

reactant: N[C@](O)(Cl)[C@]1(Cl)N=CN1O
product: N=C(Cl)C1(Cl)N=CN1O.O
barrier: 64.7 ± 0.7 kcal/mol

---

reactant: CN1C=C=C(F)OC1=S
product: C#CC(=O)F.CN=C=S
barrier: 23.0 ± 0.7 kcal/mol

reactant: CN1C=C=C(F)OC1=S
product: C/N=C/C#CF.O=C=S
barrier: 26.3 ± 0.6 kcal/mol

reactant: CN1C=C=C(F)OC1=S
product: CSC1=NC=C=C(F)O1
barrier: 66.1 ± 0.6 kcal/mol

reactant: CN1C=C=C(F)OC1=S
product: C[n+]1[c-]cc(F)oc1=S
barrier: 67.3 ± 0.6 kcal/mol

---

reactant: CC[C@](C)(CO)[C@H](Br)OC
product: C.CCC(C)(CO)C(=O)Br
barrier: 88.4 ± 2.1 kcal/mol

reactant: CC[C@](C)(CO)[C@H](Br)OC
product: C=O.CC[C@@H](C)[C@H](Br)OC
barrier: 91.7 ± 0.7 kcal/mol

reactant: CC[C@](C)(CO)[C@H](Br)OC
product: CC[C@]1(C)C[C@@]1(Br)OC.O
barrier: 100.1 ± 2.1 kcal/mol

---

reactant: O[C@@H](S)CC[C@H](O)S
product: O.OC(S)CCC=S
barrier: 41.6 ± 0.6 kcal/mol

reactant: O[C@@H](S)CC[C@H](O)S
product: O=CCCC(O)S.S
barrier: 47.8 ± 0.6 kcal/mol

reactant: O[C@@H](S)CC[C@H](O)S
product: O/C=C/CC(O)S.S
barrier: 63.1 ± 0.6 kcal/mol

reactant: O[C@@H](S)CC[C@H](O)S
product: O.OC(S)C/C=C/S
barrier: 71.7 ± 0.6 kcal/mol

reactant: O[C@@H](S)CC[C@H](O)S
product: CCC(O)S.OC=S
barrier: 75.3 ± 0.6 kcal/mol